Computed reactant, transition state and product (gas phase, no zero-point energy; from a machine-learned potential, ±0.6 kcal/mol)

O=CC1=P23C=CC12S3 → S=C1C=CP23=C1C2O3

Reactant (Å):
O 0.655 -2.325 0.296
C 0.028 -1.825 -0.625
C -1.025 -0.854 -0.421
C -0.832 0.514 -0.626
C 0.553 1.098 -0.376
C 0.687 0.847 0.925
P -0.992 -0.013 1.306
S -2.115 1.448 0.200
H 0.197 -2.143 -1.668
H 1.181 1.595 -1.095
H 1.480 1.089 1.615

Transition state (Å), 9 kcal/mol above it:
O 0.374 -1.937 0.716
C -0.064 -1.787 -0.489
C -1.000 -0.765 -0.597
C -0.890 0.641 -0.676
C 0.519 1.155 -0.460
C 0.791 0.695 0.765
P -0.750 -0.277 1.196
S -2.133 1.551 0.070
H 0.240 -2.487 -1.261
H 1.081 1.788 -1.128
H 1.650 0.853 1.397

Product (Å), at -39 kcal/mol:
O 0.330 -2.271 0.512
C -0.477 -1.765 -0.468
C -0.977 -0.594 -0.001
C -0.873 0.724 -0.601
C 0.357 1.310 -0.026
C 1.046 0.541 0.856
P 0.050 -0.845 1.484
S -1.777 1.434 -1.757
H -0.507 -2.263 -1.428
H 0.675 2.294 -0.350
H 1.970 0.869 1.311

Changing bonds at start, saddle and product (Å; atoms numbered as listed): C4-P7 2.01, 2.09, 2.77; P7-S8 2.15, 2.55, 4.36; O1-P7 3.01, 2.06, 1.75; C2-P7 2.84, 2.36, 2.22